Lowest calculated barriers found (electronic energies, gas phase; products apart; ±0.6 kcal/mol)

C=C(PO)C(O)(S)C=N

| product | reaction energy (kcal/mol) | barrier (kcal/mol) | kind |
|---|---|---|---|
| C=C(PO)C(=S)C=N.O | +10.3 | 34.0 | loss of water |
| C=C(PO)C(=O)C=N.S | +8.9 | 46.0 | loss of hydrogen sulfide |
| C=C1PO[C@H](N)[C@@]1(O)S | -7.9 | 46.6 |  |
| C[C@]1(PO)S[C@]1(O)C=N | -7.0 | 46.6 |  |
| C/C(=P/O)C(O)(S)C=N | -9.7 | 51.4 | [1,3] hydrogen shift |
| C[C@]1([C@@](O)(S)C=N)OP1 | +10.7 | 68.0 |  |
| C=C(PO)C(O)=S.C=N | +10.3 | 75.8 |  |